Calculated start, saddle point and product (gas phase, no zero-point energy; ±2 kJ/mol)

CS.O=P([O-])(O)O → COP(=O)(O)O.[SH-] (substitution at carbon)

13
reactant, positions in Å
C 0.5 1.6 0.8
S 0.4 3.1 1.7
H 1.0 0.9 1.4
H -0.5 1.1 0.6
H 1.0 1.7 -0.1
H -0.4 3.8 0.8
O 0.8 -0.6 -1.5
P -0.4 -1.4 -0.9
O -1.6 -0.8 -0.5
O 0.3 -2.1 0.4
O -0.7 -2.6 -1.9
H -0.5 -2.2 1.0
H 0.1 -2.7 -2.4

13
transition state, 152 kJ/mol above the reactant
C 0.6 1.1 0.1
S 1.2 3.1 1.5
H 1.1 0.5 0.9
H -0.4 1.4 0.2
H 1.2 1.6 -0.7
H 0.3 3.9 0.8
O 0.3 -0.4 -1.0
P -0.8 -1.4 -0.5
O -2.2 -1.0 -0.4
O -0.2 -2.0 0.8
O -0.6 -2.6 -1.6
H -0.9 -2.1 1.5
H 0.2 -2.5 -2.0

13
product, +112 kJ/mol relative to the reactant
C 0.4 0.8 -0.2
S 1.5 3.2 1.8
H 0.9 0.5 0.8
H -0.5 1.4 0.0
H 1.1 1.5 -0.7
H 0.6 4.1 1.3
O 0.1 -0.3 -1.0
P -0.8 -1.4 -0.6
O -2.3 -1.1 -0.5
O -0.2 -2.0 0.8
O -0.5 -2.6 -1.6
H -0.8 -1.8 1.5
H 0.4 -2.5 -2.0

Changing bonds at start, saddle and product (Å; atoms numbered as listed): C1–S2 1.82, 2.54, 3.27; C1–O7 3.18, 1.82, 1.47